Calculated reactions (gas phase, no zero-point energy; products apart; machine-learned potential)

CO/C=[N:2]/OC(=O)[CH2:1]C#N>>CO/C=[NH+:2]/O/C([O-])=[CH:1]\C#N
broken C1–H3; formed N2–H3
Ea = 43 ± 1 kcal/mol; ΔE = +39 ± 1 kcal/mol

CO/[CH:4]=[N:3]/[O:2]C(CC#N)=[O:1]>>CO[C:4]#[N:3].N#CCC([OH:1])=[O:2]
broken O2–N3, C4–H5; formed O1–H5
Ea = 49 ± 1 kcal/mol; ΔE = -19 ± 1 kcal/mol

CO/C=N/[O:3][C:2](=O)[CH2:1]C#N>>CO/C=N/[OH:3].N#C[CH:1]=[C:2]=O
broken C1–H4, C2–O3; formed O3–H4
Ea = 70 ± 1 kcal/mol; ΔE = +33 ± 1 kcal/mol

CO/[CH:3]=N/[O:2][C:1](=O)CC#N>>CO[CH:3](N=[O:2])[C:1](=O)CC#N
broken C1–O2; formed C1–C3
Ea = 78 ± 1 kcal/mol; ΔE = +31 ± 1 kcal/mol

CO/C=N/OC(=O)[CH2:1]C#[N:2]>>CO/C=N/OC(=O)[CH:1]=C=[NH:2]
broken C1–H3; formed N2–H3
Ea = 85 ± 1 kcal/mol; ΔE = +20 ± 1 kcal/mol


CC#CCC(=[O:1])[O:2]/[N:3]=[CH:4]/CC#N>>CC#CCC([OH:1])=[O:2].N#CC[C:4]#[N:3]
broken O2–N3, C4–H5; formed O1–H5
Ea = 38 ± 1 kcal/mol; ΔE = -30 ± 1 kcal/mol

C[C:4]#C[CH2:1]C(=O)O/[N:2]=[CH:3]/CC#N>>C[C:4]1=C=[CH:1]C(=O)O[NH:2][CH:3]1CC#N
broken C1–H5; formed N2–H5, C3–C4
Ea = 47 ± 1 kcal/mol; ΔE = +7 ± 1 kcal/mol

C[C:4]#[C:3][CH2:1]C(O/N=C/CC#N)=[O:2]>>C[c:4]1[o:2]c(O/N=C/CC#N)[cH:1][cH:3]1
broken C1–H5; formed O2–C4, C3–H5
Ea = 75 ± 1 kcal/mol; ΔE = -15 ± 1 kcal/mol

CC#CCC(=O)O/N=C/[CH2:1][C:2]#[N:3]>>CC#CCC(=O)O/N=C/[CH:1]1[CH:2]=[N:3]1
broken C1–H4; formed C1–N3, C2–H4
Ea = 82 ± 2 kcal/mol; ΔE = +41 ± 1 kcal/mol

C[C:4]#C[CH2:1][C:2](O/N=C/CC#N)=[O:3]>>C[C:4]1=C=[CH:1][CH:2](O/N=C/CC#N)[O:3]1
broken C1–H5; formed C2–H5, O3–C4
Ea = 84 ± 1 kcal/mol; ΔE = +50 ± 1 kcal/mol


CN(C)CC(=[O:1])[O:2][N:3]=[CH2:4]>>CN(C)CC([OH:1])=[O:2].[N:3]#[CH:4]
broken O2–N3, C4–H5; formed O1–H5
Ea = 35 ± 1 kcal/mol; ΔE = -35 ± 1 kcal/mol

C=[N:4][O:3][C:2](=O)[CH2:1]N(C)C>>C=[NH+:4][O-:3].CN(C)[CH:1]=[C:2]=O
broken C1–H5, C2–O3; formed N4–H5
Ea = 55 ± 1 kcal/mol; ΔE = +48 ± 1 kcal/mol

CN(C)[CH2:1][C:2](=O)[O:3]N=[CH2:4]>>CN(C)[CH:1]=[C:2]=O.N(=[O:3])[CH3:4]
broken C1–H5, C2–O3; formed C4–H5
Ea = 80 ± 1 kcal/mol; ΔE = +50 ± 1 kcal/mol